Calculated barriers (electronic energies, gas phase; from a machine-learned potential, ±2 kJ/mol)

# C=C(F)N(C)C=C=N
  C/C(F)=[N+](/C)[CH-]C#N   activation energy 86 kJ/mol  ([1,6] hydrogen shift)
  C[N+]1=C(F)CC(=N)[CH-]1   activation energy 87 kJ/mol  (ring closure (ring of 5))
  CN1[C@H](C#N)[C@@]1(C)F   activation energy 149 kJ/mol
  C=C(F)N(C)C1C=N1   activation energy 279 kJ/mol

# CC1=CNO[C@H](C)[C@H]1C#CF
  C/C(C=N)=C\C#CF.CC=O   activation energy 127 kJ/mol  (retro-[4+2] cycloaddition)
  C/C(C=N)=C/C#CF.CC=O   activation energy 133 kJ/mol  (retro-[4+2] cycloaddition)